[R]C=CCCl with hydrogen cyanide (addition): calculated barriers against R (electronic energies, gas phase; relative to separate molecules; lowest routes found; ±0.6 kcal/mol)

R = methoxymethyl: C#N.COC/C=C/CCl → C=NC(/C=C\Cl)COC

R,barrier relative to R = H / kcal/mol,reaction energy / kcal/mol
fluoromethyl,0.7,0.8
cyanomethyl,-2.1,-1.5
propargyl,-0.7,-2.3
2-hydroxyethyl,-0.2,-0.9
methoxymethyl,-1.8,-1.2
dihydroxyboryl,-0.3,1.0
4-pyridyl,0.1,1.3
4-fluorophenyl,0.0,1.5
H,0.0,-0.8
(R = H: 45.2 kcal/mol)